Calculated reactions (gas phase, no zero-point energy; relative to separate molecules; from a machine-learned potential, ±0.6 kcal/mol)

reaction, barrier (kcal/mol)
C#N.O=C(Cl)CBr >> O=C(CBr)/N=C\Cl  36.7
C#N.O=C(Cl)CBr >> N=CO/C(Cl)=C\Br  41.8
C#N.O=C(Cl)CBr >> C#[N+]CC([O-])(Cl)Br  48.7
C#N.O=C(Cl)CBr >> ClC1(/N=C\Br)CO1  57.1
C#N.O=C(Cl)CBr >> [C-]#[N+]C(O)(Cl)CBr  62.5
C#N.CC#CCC(=O)Cl >> CC(=C=CC(=O)Cl)C=N  32.6
C#N.CC#CCC(=O)Cl >> C=C=C(C=N)CC(=O)Cl  34.4
C#N.CC#CCC(=O)Cl >> C=NC(C)=C=CC(=O)Cl  41.9
C#N.CC#CCC(=O)Cl >> C=C=C(CC(=O)Cl)N=C  42.6
C#N.CC#CCC(=O)Cl >> N=CCC#CCC(=O)Cl  91.5